C1=C[C@H]([C@H]2CO2)CC1 with 7 partners: lowest computed barriers found (gas phase, electronic energies; relative to separate molecules; closed-shell steps only; machine-learned potential, ±0.7 kcal/mol)

| partner | products | barrier (kcal/mol) | reaction energy (kcal/mol) |
|---|---|---|---|
| hydrogen cyanide | N=C[C@H]1C=C([C@H]2CO2)CC1 | 37.8 | -10.5 |
| hydrogen fluoride | OC[C@@H](F)[C@H]1C=CCC1 | 38.3 | -26.0 |
| hydrogen sulfide | S[C@H]1CCC[C@H]1[C@H]1CO1 | 44.1 | -18.3 |
| methanethiol | CS[C@H]1CCC[C@H]1[C@H]1CO1 | 44.1 | -21.1 |
| methylamine | CN[C@H](CO)[C@H]1C=CCC1 | 48.0 | -31.2 |
| hydroxylamine | ON[C@H]1CCC[C@H]1[C@H]1CO1 | 50.9 | -19.3 |
| methanol | CO[C@H]1CC[C@@H]([C@H]2CO2)C1 | 51.7 | -15.7 |